Ring opening, calculated (electronic energies, gas phase; closed-shell steps only)

(barrier, reaction energy; kcal/mol)
OC12CN1S2 → OC1=[N+]([S-])C1: 27.2 ± 0.3, +10.7 ± 0.4
CC1=CCC1N=C=C=O → C=C/C(C)=C/N=C=C=O: 31.1 ± 0.7, -14.6 ± 0.6
NC1=C=CC(C(Cl)=C=O)=NO1 → NC#C/C=C(\N=O)C(Cl)=C=O: 32.6 ± 0.8, +15.1 ± 0.8
CC12C=C(C(=O)Br)C(=N)N1C2 → C=[N+]1C(=N)/C(=C(\[O-])Br)C=C1C: 39.1 ± 2.1, -1.9 ± 0.8
C#C/C(Cl)=C1\NC(C)N1C → C#C/C(Cl)=C([N-]C)\[NH+]=C/C: 45.1 ± 0.7, +25.7 ± 0.7
CC/C=C/C1CO1 → C=[O+][CH-]/C=C/CC: 56.0 ± 0.3, +38.2 ± 0.3